Computed reactions and their energies (gas phase, electronic energies; products apart; from a machine-learned potential, ±3 kJ/mol)

C#CC(CC)(OC)[SiH2]C
1. C=C=C(CC)[SiH2]C.C=O; ΔE = 4 kJ/mol  (loss of formaldehyde)
2. C=C.C=C=C(OC)[SiH2]C; ΔE = 83 kJ/mol  (loss of ethylene)
3. C=C=C(CC)OC.C=[SiH2]; ΔE = 187 kJ/mol
4. C#C/C(=C\C)[SiH2]C.CO; ΔE = 28 kJ/mol  (loss of methanol)
5. CCC(=C=COC)[SiH2]C; ΔE = -37 kJ/mol  ([1,3] shift of a group)